Lowest calculated barriers found (gas phase, no zero-point energy; closed-shell steps only; ±2 kJ/mol)

NC1CCNCO1

| product | barrier (kJ/mol) | reaction energy (kJ/mol) | kind |
|---|---|---|---|
| N=CCCNCO | 256 | 59 |  |
| C=NCCC(N)O | 281 | 57 |  |
| N/C=C/CNCO | 295 | 72 |  |
| NC1[CH-]C[NH2+]CO1 | 324 | 296 | hydrogen shift |
| CCNCOC=N | 450 | 41 |  |